Calculated barriers (gas phase, no zero-point energy; relative to separate molecules; machine-learned potential, ±0.6 kcal/mol)

CN(C)CC(=O)F.S

| product | barrier (kcal/mol) | kind |
|---|---|---|
| CN(C)CC(=O)S.F | 38.8 |  |
| CN(C)CC(O)(F)S | 44.7 | addition |
| CNC.O=C(F)CS | 63.3 |  |
| CNCC(=O)F.CS | 68.9 |  |

O=C(O)CCC(=O)F.c1cc[nH]c1

| product | barrier (kcal/mol) | kind |
|---|---|---|
| O=C(F)CCC(=O)OC1CC=CN1 | 31.5 | addition |
| O=C(O)CC[C@]1(F)O[C@H]2C=C[C@@H]1N2 | 35.3 | [4+2] cycloaddition |